Calculated start, saddle point and product (gas phase, electronic energies; ±0.03 eV)

CC[C@H]1C(C)=CO[C@H]1N → CC[C@H](C=N)[C@H](C)C=O

Start (Å)
C 0.46 -2.49 -0.11
C 0.65 -1.04 -0.53
C 0.15 -0.05 0.51
C 0.37 1.41 0.19
C 1.61 1.96 -0.41
C -0.69 2.08 0.63
O -1.68 1.30 1.18
C -1.37 -0.07 0.78
N -2.12 -0.47 -0.37
H 0.86 -3.17 -0.86
H 0.96 -2.69 0.83
H -0.60 -2.71 0.01
H 0.16 -0.86 -1.49
H 1.72 -0.85 -0.69
H 0.66 -0.28 1.46
H 2.49 1.70 0.19
H 1.56 3.05 -0.48
H 1.78 1.57 -1.41
H -0.89 3.14 0.63
H -1.65 -0.70 1.62
H -3.11 -0.37 -0.17
H -1.91 0.14 -1.15

Saddle point (Å), 1.88 eV above the start
C -2.52 -0.67 0.89
C -1.37 -0.67 -0.11
C -0.04 -0.16 0.48
C 1.13 -0.18 -0.48
C 1.07 -0.97 -1.76
C 2.37 0.03 0.17
O 2.49 0.47 1.33
C -0.22 1.28 0.91
N 0.39 2.13 0.20
H -2.80 0.34 1.20
H -2.27 -1.24 1.78
H -3.41 -1.12 0.44
H -1.19 -1.68 -0.47
H -1.63 -0.07 -0.99
H 0.18 -0.71 1.40
H 2.04 -0.90 -2.27
H 0.32 -0.61 -2.46
H 0.88 -2.03 -1.60
H 3.27 -0.15 -0.45
H -0.83 1.58 1.75
H 0.36 3.12 0.38
H 1.00 1.48 -0.53

Product (Å), +0.21 eV from the start
C -2.61 -0.30 0.60
C -1.40 -0.39 -0.33
C -0.07 -0.04 0.37
C 1.11 -0.09 -0.59
C 1.23 -1.41 -1.36
C 2.41 0.12 0.15
O 2.53 0.14 1.35
C -0.18 1.31 1.01
N 0.16 2.37 0.38
H -2.79 0.73 0.92
H -2.47 -0.91 1.49
H -3.51 -0.65 0.09
H -1.33 -1.40 -0.73
H -1.53 0.29 -1.18
H 0.09 -0.77 1.16
H 2.18 -1.45 -1.90
H 0.44 -1.51 -2.10
H 1.19 -2.26 -0.69
H 3.30 0.22 -0.50
H -0.58 1.34 2.03
H 0.00 3.19 0.96
H 1.03 0.73 -1.30

Changing bonds at start, saddle and product (Å; atoms numbered as listed): O7–C8 1.46, 2.86, 2.97; N9–H22 1.01, 1.15, 2.51; C4–H22 2.94, 1.66, 1.09